Calculated reactions, lowest barriers found (gas phase, no zero-point energy; reactants and products apart; machine-learned potential)

C#Cc1ccccc1.O=[O+][O-]
→ C1=C(c2ccccc2)OOO1: energy change -62.7 ± 0.4 kcal/mol   barrier 8.2 ± 0.5 kcal/mol  ([3+2] cycloaddition)
→ C#CC1=CC=C[C@@H]2OOO[C@H]12: energy change -21.9 ± 0.5 kcal/mol   barrier 13.1 ± 0.4 kcal/mol  ([3+2] cycloaddition)
→ C#CC1=C[C@@H]2OOO[C@@H]2C=C1: energy change -21.1 ± 0.5 kcal/mol   barrier 13.1 ± 0.4 kcal/mol  (cycloaddition)
→ C#Cc1ccccc1OOO: energy change -43.8 ± 0.5 kcal/mol   barrier 34.5 ± 2.1 kcal/mol  (addition)
NC=C=CCC1(N)N=CCO1
→ N=C(CC=C=CN)/N=C\CO: energy change 11.0 ± 0.8 kcal/mol   barrier 43.2 ± 0.8 kcal/mol
→ C=C/C=C/N.N=C1N=CCO1: energy change -3.0 ± 0.8 kcal/mol   barrier 45.6 ± 2.1 kcal/mol
→ NC=C=CC/C(N)=N\CC=O: energy change 1.2 ± 0.8 kcal/mol   barrier 48.2 ± 0.8 kcal/mol
→ N=CCOC(=N)CC=C=CN: energy change 7.8 ± 0.8 kcal/mol   barrier 68.4 ± 0.8 kcal/mol
→ N=C[C-]1CCC2(N=CCO2)[NH2+]1: energy change 11.0 ± 0.8 kcal/mol   barrier 71.2 ± 0.8 kcal/mol
→ NC=C=CC/C(N)=N/C=C\O: energy change 0.3 ± 0.8 kcal/mol   barrier 74.6 ± 0.8 kcal/mol
→ C1=N[C@@]2(CC[C-]3[NH2+][C@H]3N2)OC1: energy change 36.8 ± 0.8 kcal/mol   barrier 76.4 ± 0.8 kcal/mol
C=CCC(=O)CCC(=O)SC
→ CSC1=CCC(=O)CC(C)O1: energy change 8.6 ± 0.8 kcal/mol   barrier 52.9 ± 0.8 kcal/mol
→ C=C/C=C1\CCC(O)(SC)O1: energy change 11.3 ± 0.8 kcal/mol   barrier 53.4 ± 0.8 kcal/mol
→ CSC(=O)CCC1C=CCO1: energy change 5.6 ± 0.8 kcal/mol   barrier 73.2 ± 2.1 kcal/mol
→ C/C=C/C(=O)CCC(=O)SC: energy change -4.3 ± 0.8 kcal/mol   barrier 80.0 ± 0.8 kcal/mol  ([1,3] hydrogen shift)
→ C=CC=C=O.CCC(=O)SC: energy change 25.6 ± 0.8 kcal/mol   barrier 85.0 ± 0.8 kcal/mol
COC(=O)C(=O)CCC(=O)CC(C)=O
→ COC(=O)C1=CCC(=O)CC(C)(O)O1: energy change 2.8 ± 0.6 kcal/mol   barrier 37.9 ± 0.6 kcal/mol
→ COC(=O)C1(O)CC=C(CC(C)=O)O1: energy change 2.1 ± 0.6 kcal/mol   barrier 48.3 ± 0.6 kcal/mol
→ COC(=O)C(=O)CC/C(O)=C\C(C)=O: energy change 4.3 ± 0.6 kcal/mol   barrier 59.4 ± 0.6 kcal/mol  ([1,3] hydrogen shift)
→ C=O.CC(=O)CC(=O)CCC(O)=C=O: energy change 52.2 ± 0.6 kcal/mol   barrier 81.5 ± 0.6 kcal/mol  (loss of formaldehyde)
→ C=CC(=O)C(=O)OC.CC(=O)CC=O: energy change 32.8 ± 0.6 kcal/mol   barrier 85.6 ± 2.1 kcal/mol
→ C=C=O.COC(=O)C(=O)CCC(C)=O: energy change 26.3 ± 0.6 kcal/mol   barrier 90.8 ± 0.6 kcal/mol  (loss of ketene)
CC(C)C(=O)CCC=O
→ CC(C)C1(O)CC=CO1: energy change 5.7 ± 0.4 kcal/mol   barrier 42.4 ± 0.4 kcal/mol
→ CC(C)C1=CCC(O)O1: energy change 4.9 ± 0.4 kcal/mol   barrier 45.7 ± 0.4 kcal/mol
→ CC(C)=C1CCC(O)O1: energy change 3.6 ± 0.4 kcal/mol   barrier 48.0 ± 0.4 kcal/mol
→ CC(C)C(=O)C/C=C/O: energy change 11.0 ± 0.4 kcal/mol   barrier 72.4 ± 0.4 kcal/mol  ([1,3] hydrogen shift)
→ CC(C)/C(O)=C/CC=O: energy change 9.6 ± 0.4 kcal/mol   barrier 73.1 ± 0.4 kcal/mol  ([1,3] hydrogen shift)
→ CC(C)=C(O)CCC=O: energy change 10.6 ± 0.4 kcal/mol   barrier 74.1 ± 0.4 kcal/mol  ([1,3] hydrogen shift)
→ CC(C)C1(O)CCC1=O: energy change 12.9 ± 0.4 kcal/mol   barrier 74.9 ± 2.0 kcal/mol
→ CCC.O=C=CCC=O: energy change 31.5 ± 0.4 kcal/mol   barrier 90.0 ± 0.4 kcal/mol
→ CCC(=O)C(C)CC=O: energy change 1.3 ± 0.4 kcal/mol   barrier 100.4 ± 0.4 kcal/mol
C#COC(F)(F)F.NO
→ NO/C=C/OC(F)(F)F: energy change -41.1 ± 0.6 kcal/mol   barrier 38.0 ± 0.6 kcal/mol  (addition)
→ C=C(ON)OC(F)(F)F: energy change -45.7 ± 0.6 kcal/mol   barrier 39.9 ± 0.6 kcal/mol  (addition)
→ C#CON.OC(F)(F)F: energy change -6.2 ± 0.6 kcal/mol   barrier 52.6 ± 0.6 kcal/mol